Easiest computed reactions found for CN(C)CC(=O)O, by partner (gas phase, electronic energies; relative to separate molecules; closed-shell steps only; from a machine-learned potential)

water: CN(C)CC(O)(O)O, barrier 1.92 ± 0.02 eV, ΔE 0.01 ± 0.02 eV
methanol: COC(O)(O)CN(C)C, barrier 1.77 ± 0.03 eV, ΔE -0.13 ± 0.03 eV
hydroxyborane: CN(C)CC(O)OBO, barrier 0.71 ± 0.03 eV, ΔE -1.70 ± 0.03 eV
hydrogen bromide: CN(C)CC(O)(O)Br, barrier 0.93 ± 0.02 eV, ΔE 0.10 ± 0.03 eV
hydrogen cyanide: CN(C)CC(=O)OC=N, barrier 1.09 ± 0.03 eV, ΔE -0.10 ± 0.03 eV
furan: CN(C)CC(=O)OC1CC=CO1, barrier 1.77 ± 0.04 eV, ΔE 0.02 ± 0.04 eV
trimethylphosphine: CN(C)CC(O)(O)CP(C)C, barrier 3.47 ± 0.03 eV, ΔE 0.02 ± 0.03 eV
hydrogen fluoride: CN(C)CC(O)(O)F, barrier 1.57 ± 0.03 eV, ΔE -0.07 ± 0.02 eV
cyclopentadiene: CN(C)CC(=O)OC1C=CCC1, barrier 1.50 ± 0.04 eV, ΔE -0.43 ± 0.04 eV
isoprene: CC(C)=CCC(C(=O)O)N(C)C, barrier 1.88 ± 0.09 eV, ΔE -0.89 ± 0.04 eV